Computed reactions and their energies (electronic energies, gas phase; relative to separate molecules; products apart, ions in contact; closed-shell steps only)

C[SH:3].OCCC[C:1](O)=[O:2] → C[S:3][C:1](O)(CCCO)[OH:2] (addition): broken S3-H4; formed C1-S3, O2-H4; reaction energy 6.2 ± 0.6 kcal/mol

CP(C)CC(=[O:1])[OH:2].c1n[cH:4][cH:3][nH]1 → CP(C)CC([O:1][CH:3]1NC=N[CH2:4]1)=[O:2] (addition): broken O2-H5; formed O1-C3, H5-C4; reaction energy 2.1 ± 0.8 kcal/mol

CP(C)C[C:1](=O)[OH:2].c1c[nH:3]cn1 → CP(C)C[C:1](=O)[n:3]1ccnc1.[OH2:2] (exchange): broken C1-O2, N3-H4; formed C1-N3, O2-H4; reaction energy 4.0 ± 0.8 kcal/mol

C(=[O:3])[OH:4].O=C(O)CC[C:1](O)=[O:2] → O=C(O)CC[C:1](O)([OH:2])[O:3]C=[O:4] (addition): broken O4-H5; formed C1-O3, O2-H5; reaction energy 3.1 ± 0.4 kcal/mol

O=C(O)CCC(=O)[OH:1].O[CH:3]=[O:2] → O=C(O)CCC(=O)[O:1][CH:3](O)[OH:2] (addition): broken O1-H4; formed O1-C3, H4-O2; reaction energy -1.6 ± 0.4 kcal/mol

O=C(O)C[CH2:1][C:2](=O)O.O[CH:4]=[O:3] → O=C(O)C[CH2:1][CH:4](O)[O:3][C:2](=O)O (two become one): broken C1-C2; formed C1-C4, C2-O3; reaction energy -3.5 ± 0.5 kcal/mol

OC[C:1](O)=[O:2].[OH2:3] → OC[C:1](O)([OH:2])[OH:3] (addition): broken O3-H4; formed C1-O3, O2-H4; reaction energy 0.5 ± 0.2 kcal/mol

C[N:4](C)[CH3:3].O[C:1](C[SiH3])=[O:2] → C[N:4](C)[C:1](O)(C[SiH3])[O:2][CH3:3] (two become one): broken C3-N4; formed C1-N4, O2-C3; reaction energy 8.8 ± 0.6 kcal/mol

C[C@H]1OC[C@@H:2]([Cl:3])[CH2:1]1 → CC1OC[CH:2]=[CH:1]1.[ClH:3] (loss of hydrogen chloride): broken C1-H4, C2-Cl3; formed Cl3-H4; reaction energy 18.4 ± 0.5 kcal/mol

C[C@@H]1C[C@H:1]([Cl:2])[CH2:3]O1 → CC1C[CH:1]=[CH:3]O1.[ClH:2] (loss of hydrogen chloride): broken C1-Cl2, C3-H4; formed Cl2-H4; reaction energy 14.7 ± 0.5 kcal/mol

Cl[C@H]1C[C@@H:2]([CH3:1])[O:3]C1 → ClC(C[CH:2]=[CH2:1])C[OH:3] (rearrangement): broken C1-H4, C2-O3; formed O3-H4; reaction energy 10.2 ± 0.5 kcal/mol

C[C@@H]1[CH2:1][C@H:2]([Cl:3])C[O:4]1 → CC1[CH:1]=[CH:2]C[OH+:4]1.[Cl-:3] (loss of chloride): broken C1-H5, C2-Cl3; formed O4-H5; reaction energy 60.1 ± 0.5 kcal/mol

C[C@@H]1C[C@H:1](Cl)[CH2:2][O:3]1 → CC(C[C:1](Cl)=[CH2:2])[OH:3] (rearrangement): broken C1-H4, C2-O3; formed O3-H4; reaction energy 6.3 ± 0.5 kcal/mol